Easiest reactions found, calculated (gas phase, electronic energies; products apart; machine-learned potential)

reaction, barrier, reaction energy (kcal/mol)
COC(O)CCC(C)=O -> CO[C@@H]1CC[C@@](C)(O)O1 | 42.2 ± 0.4 | -3.6 ± 0.4
COC(O)CCC(C)=O -> CC(=O)CCC=O.CO | 47.2 ± 0.4 | 14.9 ± 0.4
COC(O)CCC(C)=O -> C=C(O)CCC(O)OC | 71.9 ± 0.4 | 12.0 ± 0.4
COC(O)CCC(C)=O -> C.COC1CCC(=O)O1 | 73.5 ± 0.4 | -3.6 ± 0.4
COC(O)CCC(C)=O -> CC(=O)C/C=C\O.CO | 75.5 ± 0.4 | 21.4 ± 0.4
C=C(SCN)C(=C=C=O)O[SiH3] -> C=N.CC(=S)C(=C=C=O)O[SiH3] | 38.2 ± 0.8 | 21.6 ± 0.8
C=C(SCN)C(=C=C=O)O[SiH3] -> C=C1SC1(C=C=O)O[SiH3].C=N | 38.6 ± 0.8 | 28.2 ± 0.8
C=C(SCN)C(=C=C=O)O[SiH3] -> C=C1SCNC1(C=C=O)O[SiH3] | 41.4 ± 0.8 | -15.9 ± 0.8
COC(O)Cc1cccs1 -> CO.O=CCc1cccs1 | 46.1 ± 0.7 | 16.9 ± 0.7
COC(O)Cc1cccs1 -> C=C1CC=CS1.COC=O | 53.5 ± 0.7 | 22.5 ± 0.7
COC(O)Cc1cccs1 -> CO/C=C/c1cccs1.O | 68.0 ± 0.7 | 17.5 ± 0.7
COC(O)Cc1cccs1 -> C=C1C=CCS1.COC=O | 74.7 ± 0.7 | 18.3 ± 0.7
COC(O)Cc1cccs1 -> COC=O.Cc1cccs1 | 81.7 ± 0.7 | 1.8 ± 0.7
COC(O)Cc1cccs1 -> CO[C@@]1(O)C[C@@]12C=CCS2 | 93.6 ± 0.7 | 32.0 ± 0.7
COC(O)Cc1cccs1 -> COC(O)/C=C1/C=CCS1 | 99.0 ± 0.7 | 17.2 ± 0.7